Calculated relative energies of isomers, kcal/mol (electronic energies, gas phase; best shapes found; from a machine-learned potential, ±0.6 kcal/mol)

C=C1N=C(F)C(C)C1=N  0.0
C=C(C#N)/N=C(/F)CC  4.3
C=C1C(=N)N1/C(F)=C\C  61.5